Calculated reactions and barriers (gas phase, electronic energies; reactants and products apart; from a machine-learned potential)

[C-:1]#[N+:2][CH3:3] → [C:1](#[N:2])[CH3:3] ([1,2] shift of a group): broken N2–C3; formed C1–C3; Ea = 40.0 ± 0.2 kcal/mol; ΔE = -24.7 ± 0.2 kcal/mol

[N+](#[C-:1])[CH3:2] → N1=[CH:1][CH2:2]1 (rearrangement): broken C2–H3; formed C1–C2, C1–H3; Ea = 66.2 ± 0.2 kcal/mol; ΔE = 23.4 ± 0.2 kcal/mol

CO/[C:1](CO)=C1\[NH:2][S:3]1 → CO[C:1]1(CO)C(=[NH:2])[S:3]1 ([1,3] shift of a group): broken N2–S3; formed C1–S3; Ea = 17.7 ± 2.1 kcal/mol; ΔE = -27.0 ± 0.6 kcal/mol

C[BH2:3].ClC[CH2:1][SH:2] → C[BH-:3]1[CH:1](CCl)[SH+:2]1.[H:4][H:5] (exchange): broken C1–H4, B3–H5; formed C1–B3, S2–B3, H4–H5; Ea = 25.1 ± 0.4 kcal/mol; ΔE = -2.9 ± 0.4 kcal/mol

C[BH2:2].SC[CH2:1]Cl → C[BH:2][CH:1](Cl)CS.[H:3][H:4] (exchange): broken C1–H3, B2–H4; formed C1–B2, H3–H4; Ea = 25.8 ± 0.4 kcal/mol; ΔE = 0.0 ± 0.4 kcal/mol

ClC[CH2:1][SH:2].[CH3:3][BH2:4] → ClC[CH:1]1[SH+:2][BH2-:4]1.[CH4:3] (exchange): broken C1–H5, C3–B4; formed C1–B4, S2–B4, H5–C3; Ea = 32.7 ± 0.5 kcal/mol; ΔE = -10.5 ± 0.4 kcal/mol